Computed reactions and their energies (electronic energies, gas phase; reactants and products apart)

reactant: CC[C@@H]1CC[C@@:1]([CH3:2])([Br:3])O1
product: CCC1CC[C:1](=[CH2:2])O1.[BrH:3]
bonds: broken C1–Br3, C2–H4; formed Br3–H4
reaction energy: 23.6 ± 0.7 kcal/mol

reactant: CC[C@@H]1C[CH2:1][C@@:2](C)([Br:3])O1
product: CC[C@@H]1C[C@@H:1]([Br:3])[C@@H:2](C)O1
bonds: broken C1–H4, C2–Br3; formed C1–Br3, C2–H4
reaction energy: 6.7 ± 0.6 kcal/mol

reactant: C[C@@]1(Br)CC[C@@H:2]([CH2:1]C)[O:3]1
product: CC(Br)(CC/[CH:2]=[CH:1]/C)[OH:3]
bonds: broken C1–H4, C2–O3; formed O3–H4
reaction energy: 13.3 ± 0.6 kcal/mol

reactant: C[C@@]1(Br)C[CH2:3][C@@H:2]([CH2:1]C)O1
product: C[C@@]1(Br)C[CH2:3][C@H:1](C)[CH2:2]O1
bonds: broken C1–H4, C2–C3; formed C1–C3, C2–H4
reaction energy: -1.0 ± 0.6 kcal/mol

reactant: C1N2[CH:3]1[S:4]2.C=C(CC)[N:1]=[S:2]
product: C=C(CC)[N:1]1[S:2][S:4]N2C[CH:3]21
bonds: broken C3–S4; formed N1–C3, S2–S4
reaction energy: -54.5 ± 2.1 kcal/mol

reactant: C1N2S[CH:3]12.CCC(N=[S:2])=[CH2:1]
product: CC/C(=N/[SH:2])[CH2:1][C:3]12CN1S2
bonds: broken C3–H4; formed C1–C3, S2–H4
reaction energy: -43.1 ± 2.1 kcal/mol

reactant: CCC(N=[S:2])=[CH2:1].S1C2N1[CH2:3]2
product: CC/C(=N/[SH:2])[CH2:1][C@H:3]1[C@H]2SN21
bonds: broken C3–H4; formed C1–C3, S2–H4
reaction energy: -33.5 ± 2.1 kcal/mol

reactant: C/N=C1/N(N)[CH:2](N)[O:1]1
product: C/N=C(/[N+](N)=[CH:2]\N)[O-:1]
bonds: broken O1–C2
reaction energy: -13.3 ± 0.6 kcal/mol

reactant: C/N=[C:1]1\[O:2][CH:3](N)[N:4]1N
product: CN=[C:1]=[N:4]N.N[CH:3]=[O:2]
bonds: broken C1–O2, C3–N4
reaction energy: 8.6 ± 0.6 kcal/mol

reactant: CC(SS)/[C:2](=[N:1]\C)[N:3]=[NH:4]
product: CC(SS)[C:2][NH:1]C.[N:3]#[N:4]
bonds: broken C2–N3, N4–H5; formed N1–H5
reaction energy: -21.0 ± 0.6 kcal/mol

reactant: CC(/[C:2](N=N)=[N:1]\C)[S:3][SH:4]
product: CC1[C:2](N=N)([NH:1]C)[S:3]1=[S:4]
bonds: broken S4–H5; formed N1–H5, C2–S3
reaction energy: 12.6 ± 0.6 kcal/mol

reactant: C/N=C(/N=[NH:1])C(C)S[SH:2]
product: C/N=C(/N=[NH2+:1])C(C)S[S-:2]
bonds: broken S2–H3; formed N1–H3
reaction energy: 5.5 ± 2.1 kcal/mol

reactant: Cn1o[cH:3][n:4]c1=S.N1NC1C(=[CH2:1])[OH:2]
product: CN1O[CH:3]([CH2:1]C(C2NN2)=[O:2])[NH:4]C1=S
bonds: broken O2–H5; formed C1–C3, H5–N4
reaction energy: -22.7 ± 0.9 kcal/mol

reactant: O[C:1]12CC[N:2]1[O:3][NH:4]2
product: O[C:1](CC[N:2]=[O:3])=[NH:4]
bonds: broken C1–N2, O3–N4
reaction energy: -54.7 ± 0.5 kcal/mol

reactant: C1C[N:3]2ON[C:2]12[OH:1]
product: C1C[NH:3]ON[C:2]1=[O:1]
bonds: broken O1–H4, C2–N3; formed N3–H4
reaction energy: -39.7 ± 0.5 kcal/mol

reactant: CCC[C@@:1](C)([Br:2])[C@H:3](C)CCO
product: CCC/[C:1](C)=[C:3](/C)CCO.[BrH:2]
bonds: broken C1–Br2, C3–H4; formed Br2–H4
reaction energy: 19.1 ± 0.8 kcal/mol

reactant: CCC[C@@](C)(Br)[C@H](C)[CH2:1][CH2:2][OH:3]
product: CCC[C@@](C)(Br)[C@H](C)[CH:1]=[CH2:2].[OH2:3]
bonds: broken C1–H4, C2–O3; formed O3–H4
reaction energy: 10.4 ± 0.8 kcal/mol

reactant: C=C(C)C(=[NH:1])[N:2](C)[O:3][CH3:4]
product: C=C(C)/C([NH2:1])=[N:2]\C.[O:3]=[CH2:4]
bonds: broken N2–O3, C4–H5; formed N1–H5
reaction energy: -20.3 ± 0.6 kcal/mol

reactant: C=C(C)C(=[NH:1])[N:2](C)[O:3][CH3:4]
product: C=C(C)/C([NH2:1])=[N:2]/C.[O:3]=[CH2:4]
bonds: broken N2–O3, C4–H5; formed N1–H5
reaction energy: -23.6 ± 0.6 kcal/mol

reactant: C=C(C)C(=N)[N:1]([CH3:2])[O:3]C
product: C=C(C)C(=N)[N:1]=[CH2:2].C[OH:3]
bonds: broken N1–O3, C2–H4; formed O3–H4
reaction energy: -14.7 ± 0.6 kcal/mol

reactant: C=C(C)C(=N)[N:1](C)[O:2][CH3:3]
product: C=C(C)C(=N)[N:1](C)[CH2:3][OH:2]
bonds: broken N1–O2, C3–H4; formed N1–C3, O2–H4
reaction energy: -43.2 ± 0.6 kcal/mol